Computed reactions and their energies (gas phase, no zero-point energy; products apart; closed-shell steps only; ±0.8 kcal/mol)

Reactant: N#CC[C@H]1C=C[C@@H](C(=O)O)C=C1
Product: N#CCC1C=CC=CC1.O=C=O
Reaction energy: -7.0 kcal/mol

Reactant: O=C(O)[C@H]1C=C[C@H](C(F)F)C=C1
Product: FC(F)C1C=CC=CC1.O=C=O
Reaction energy: -6.4 kcal/mol

Reactant: O=C(O)[C@H]1C=C[C@H](C(F)F)C=C1
Product: OC1(O)[C@@H]2C=C(C(F)F)C=C[C@@H]21
Reaction energy: 29.9 kcal/mol

Reactant: O=C(O)[C@H]1C=C[C@H](C(F)F)C=C1
Product: O=C(O)C1=C[C@@H]2[C@H](C1)[C@H]2C(F)F
Reaction energy: 6.5 kcal/mol

Reactant: O=C(O)[C@H]1C=C[C@H](C(F)F)C=C1
Product: FCF.O=C(O)c1ccccc1
Reaction energy: -10.7 kcal/mol

Reactant: O=C(O)[C@H]1C=C[C@H](C(F)F)C=C1
Product: O=C1O[C@@H]2C[C@H]1C=C[C@H]2C(F)F
Reaction energy: -3.9 kcal/mol

Reactant: OCC[C@H]1C=C[C@H](F)C=C1
Product: F[C@@H]1C=C[C@H]2CCO[C@H]2C1
Reaction energy: -11.9 kcal/mol

Reactant: OCC[C@H]1C=C[C@H](F)C=C1
Product: F[C@@H]1C=C[C@H]2CCO[C@@H]1C2
Reaction energy: -10.9 kcal/mol

Reactant: CC(=O)C[C@H]1C=C[C@H](O)C=C1
Product: C=C1C[C@@H]2C=C[C@@H](O)[C@@H](C2)O1
Reaction energy: 4.0 kcal/mol

Reactant: CC(=O)C[C@H]1C=C[C@H](O)C=C1
Product: CC1=C[C@@H]2C=C[C@@H](O)C[C@@H]2O1
Reaction energy: 0.0 kcal/mol

Reactant: CC(=O)C[C@H]1C=C[C@H](O)C=C1
Product: CC(=O)CC1C=C=CC=C1.O
Reaction energy: 54.6 kcal/mol

Reactant: CC(=O)C[C@H]1C=C[C@H](O)C=C1
Product: C=CC(/C=C\C=O)CC(C)=O
Reaction energy: 14.9 kcal/mol

Reactant: CC(=O)C[C@H]1C=C[C@H](O)C=C1
Product: C#CC(C/C=C/O)CC(C)=O
Reaction energy: 34.8 kcal/mol

Reactant: CS(=O)C1C=CC(C#N)C=C1
Product: CSO[C@@H]1C=CC=C[C@@H]1C#N
Reaction energy: 4.0 kcal/mol

Reactant: CS(=O)C1C=CC(C#N)C=C1
Product: C=S=O.N#CC1C=CC=CC1
Reaction energy: 16.9 kcal/mol

Reactant: CS(=O)C1C=CC(C#N)C=C1
Product: [CH2-][S+](O)C1C=CC(C#N)C=C1
Reaction energy: 29.6 kcal/mol

Reactant: CS(=O)C1C=CC(C#N)C=C1
Product: CS(=O)C1C2C=C(C#N)CC21
Reaction energy: 6.9 kcal/mol

Reactant: C#C[C@H]1C=C[C@H](C(F)F)C=C1
Product: C=C1[C@H]2C=C(C(F)F)C=C[C@@H]12
Reaction energy: -1.8 kcal/mol

Reactant: C#C[C@H]1C=C[C@H](C(F)F)C=C1
Product: C#C[C@@H]1[C@H]2C=C(C(F)F)C[C@@H]12
Reaction energy: 8.2 kcal/mol

Reactant: C#C[C@H]1C=C[C@H](C(F)F)C=C1
Product: C#CC1=CCC(C(F)F)C=C1
Reaction energy: -5.0 kcal/mol